Easiest reactions found, calculated (gas phase, no zero-point energy; reactants and products apart)

From C=C(C)/C(=C\C)C(C)(C)O

| product | reaction energy (kcal/mol) | barrier (kcal/mol) |
|---|---|---|
| CC(C)=O.CC=C=C(C)C | 19.9 ± 0.4 | 52.5 ± 0.4 |
| C.C=C(C)/C(=C\C)C(C)=O | 4.7 ± 0.4 | 86.9 ± 0.4 |

From C=CCC(O)S.OC12[N+]#S1=C2[S-]

| product | reaction energy (kcal/mol) | barrier (kcal/mol) |
|---|---|---|
| C=CCC(O)SC(=S)/C(O)=N\S | -26.6 ± 0.8 | 21.4 ± 0.8 |
| C=CCC(S)OC(=S)/C(O)=N\S | -22.1 ± 0.8 | 32.4 ± 0.8 |

From C/C(O)=N\CNN

| product | reaction energy (kcal/mol) | barrier (kcal/mol) |
|---|---|---|
| CC(=O)NCNN | -13.0 ± 0.5 | 37.6 ± 0.5 |

From C=CC1=CN1.ON[C@@H]1C[C@H]1Br

| product | reaction energy (kcal/mol) | barrier (kcal/mol) |
|---|---|---|
| C/C=C1C=N/1.[O-][NH2+][C@@H]1C[C@H]1Br | 1.6 ± 0.8 | 33.4 ± 0.8 |
| C=CC1=NC1.ON[C@@H]1C[C@H]1Br | -32.2 ± 0.8 | 39.0 ± 2.1 |
| C/C=C1/N[C@H]1[C@@]1(Br)C[C@H]1NO | -54.8 ± 0.8 | 53.0 ± 0.8 |
| C/C=C1/N[C@@H]1[C@@]1(Br)C[C@H]1NO | -53.6 ± 0.8 | 53.6 ± 2.1 |